Lowest calculated barriers found (gas phase, electronic energies; machine-learned potential, ±0.6 kcal/mol)

Reactant: CCCC1(C=O)NO1
Product: CCC/C(C=O)=[NH+]/[O-]
Reaction energy: -9 kcal/mol
Barrier: 39 kcal/mol